Calculated barriers (gas phase, electronic energies; relative to separate molecules; closed-shell steps only; from a machine-learned potential)

Reactions of CC/C(C)=C(/CC)C(C)=O
  CC/C(=C(\C)O)C1(C)CC1   barrier 62 ± 1 kcal/mol
  C/C=C(\C)[C@]1(CC)O[C@H]1C   barrier 75 ± 1 kcal/mol
  C/C=C(\CC)C(C)=O.C=C   barrier 76 ± 2 kcal/mol
  C.C/C=C(\C)C(=C=O)CC   barrier 80 ± 1 kcal/mol
  C.C/C=C(/C)C(=C=O)CC   barrier 81 ± 1 kcal/mol
  C.C=C(CC)C(=C)C(C)=O   barrier 81 ± 1 kcal/mol

Reactions of COC(=O)CCCS(C)(=O)=O
  COC1(O)CCC=S(C)(=O)O1   barrier 62 ± 1 kcal/mol
  COC(=O)CCC=S(C)(=O)O   barrier 64 ± 1 kcal/mol
  C=S(=O)(O)CCCC(=O)OC   barrier 65 ± 1 kcal/mol
  COC(=O)C1CCS1(C)(=O)O   barrier 74 ± 1 kcal/mol
  CO/C(O)=C\CCS(C)(=O)=O   barrier 75 ± 1 kcal/mol
  C=CC(=O)OC.C=S(C)(=O)O   barrier 80 ± 1 kcal/mol
  C=S(C)(=O)OCCC(=O)OC   barrier 112 ± 1 kcal/mol

Reactions of C=CC1=NNO1.CC1(O)C=CN1
  C[C@H](C1=NNO1)[C@@H]1C=N[C@]1(C)O   barrier 30 ± 1 kcal/mol
  C[C@H](O[C@@]1(C)C=CN1)C1=NNO1   barrier 55 ± 1 kcal/mol

Reactions of CPC(O)OC(C)=C=S
  CP1[C@H](O)O[C@@]1(C)C=S   barrier 21 ± 2 kcal/mol
  CC(=O)C=S.CPC=O   barrier 34 ± 1 kcal/mol
  C/P=C/O.CC(=O)C=S   barrier 36 ± 1 kcal/mol
  CC#CS.CPC(=O)O   barrier 41 ± 1 kcal/mol
  CC(O)=C=S.CPC=O   barrier 48 ± 1 kcal/mol